Lowest calculated barriers found (gas phase, electronic energies; relative to separate molecules; products apart, ions in contact; closed-shell steps only; from a machine-learned potential)

reactant: OC[C@H]1CCC=C1[C@@H]1CO1
product: C1=C(C2CO2)CCC1.C=O
barrier: 48.2 ± 0.4 kcal/mol
reaction energy: 21.7 ± 0.4 kcal/mol

reactant: OC[C@H]1CCC=C1[C@@H]1CO1
product: OC[C@H]1CC[C@@H]2OCC=C12
barrier: 54.6 ± 2.0 kcal/mol
reaction energy: -12.7 ± 0.4 kcal/mol

reactant: OC[C@H]1CCC=C1[C@@H]1CO1
product: O[C@H]1COC[C@H]2CCC=C21
barrier: 56.5 ± 0.4 kcal/mol
reaction energy: -21.9 ± 0.4 kcal/mol

reactant: OC[C@H]1CCC=C1[C@@H]1CO1
product: CC(=O)C1=CCCC1CO
barrier: 61.3 ± 2.1 kcal/mol
reaction energy: -32.0 ± 0.4 kcal/mol

reactant: OC[C@H]1CCC=C1[C@@H]1CO1
product: C=C1CCC=C1C1CO1.O
barrier: 70.4 ± 0.4 kcal/mol
reaction energy: 8.3 ± 0.4 kcal/mol

reactant: OC[C@H]1CCC=C1[C@@H]1CO1
product: C1=CC(C2CO2)=CC1.CO
barrier: 78.8 ± 2.0 kcal/mol
reaction energy: 23.8 ± 0.4 kcal/mol

reactant: C1=C([C@H]2CO2)[C@H](C2CCC2)CC1
product: O=CCC1=CCCC1C1CCC1
barrier: 50.3 ± 2.1 kcal/mol
reaction energy: -22.2 ± 0.5 kcal/mol

reactant: C1=C([C@H]2CO2)[C@H](C2CCC2)CC1
product: C=C(CC)[C@@H]1CCC=C1[C@H]1CO1
barrier: 78.7 ± 2.1 kcal/mol
reaction energy: -4.6 ± 0.5 kcal/mol

reactant: C=C(C)C1=CCCC1c1ccccc1
product: CC1=C=CCC/C=C2\C=CC=CC2C1
barrier: 67.9 ± 0.7 kcal/mol
reaction energy: 47.4 ± 0.6 kcal/mol

reactant: CCOC1=NNC1C
product: C/C=C(/N=N)OCC
barrier: 34.3 ± 0.6 kcal/mol
reaction energy: 2.9 ± 0.6 kcal/mol

reactant: CCOC1=NNC1C
product: CCOC1N=[NH+][C-]1C
barrier: 58.2 ± 0.6 kcal/mol
reaction energy: 36.7 ± 0.6 kcal/mol

reactant: CCOC1=NNC1C
product: CCOC1=[NH+][N-]C1C
barrier: 71.7 ± 0.6 kcal/mol
reaction energy: 38.8 ± 0.6 kcal/mol

reactant: CCOC1=NNC1C
product: CC1C2=NN21.CCO
barrier: 98.9 ± 0.6 kcal/mol
reaction energy: 75.7 ± 0.6 kcal/mol

reactant: Cl[C@H]1[C@@H]2NC=NN12
product: N=C/N=N\C=C\Cl
barrier: 49.1 ± 2.1 kcal/mol
reaction energy: 11.0 ± 0.5 kcal/mol

reactant: Cl[C@H]1[C@@H]2NC=NN12
product: ClC1CN=CN=N1
barrier: 49.2 ± 0.5 kcal/mol
reaction energy: -6.1 ± 0.5 kcal/mol

reactant: Cl[C@H]1[C@@H]2NC=NN12
product: ClC1C=NCN=N1
barrier: 51.8 ± 0.5 kcal/mol
reaction energy: -7.5 ± 0.5 kcal/mol

reactant: CC1CNN=C(SC#N)C1=N
product: CC1CNN=C2SC(=N)N=C21
barrier: 52.1 ± 0.8 kcal/mol
reaction energy: -16.3 ± 0.8 kcal/mol

reactant: CC1CNN=C(SC#N)C1=N
product: CC1CN=N/C(=[S+]\[C-]=N)C1=N
barrier: 63.1 ± 0.8 kcal/mol
reaction energy: 56.9 ± 0.8 kcal/mol

reactant: CC1CNN=C(SC#N)C1=N
product: CC1CN=NC(SC#N)=C1N
barrier: 67.5 ± 0.8 kcal/mol
reaction energy: 5.6 ± 0.8 kcal/mol

reactant: CC1CNN=C(SC#N)C1=N
product: CC1=c2[nH]c(=N)sc2=NNC1
barrier: 89.9 ± 0.8 kcal/mol
reaction energy: -13.7 ± 0.8 kcal/mol

reactant: CC1CNN=C(SC#N)C1=N
product: CCCN/N=C(\C#N)SC#N
barrier: 105.1 ± 0.8 kcal/mol
reaction energy: 11.3 ± 0.8 kcal/mol

reactant: CC1CNN=C(SC#N)C1=N
product: C=N/N=C(/SC#N)C(=N)CC
barrier: 107.6 ± 0.8 kcal/mol
reaction energy: 21.3 ± 0.8 kcal/mol

reactant: C#C[C@H](C)[C@@H](C)NC
product: C/C=N/C.C=C=CC
barrier: 46.8 ± 0.6 kcal/mol
reaction energy: 15.0 ± 0.6 kcal/mol

reactant: C#C[C@H](C)[C@@H](C)NC
product: C#CC(C)C=C.CN
barrier: 67.3 ± 0.6 kcal/mol
reaction energy: 21.3 ± 0.6 kcal/mol

reactant: C#C[C@H](C)[C@@H](C)NC
product: C#CCC.C/C=N/C
barrier: 97.0 ± 0.6 kcal/mol
reaction energy: 15.7 ± 0.6 kcal/mol

reactant: C=C=CC(=O)OC#CC(C)=N
product: C=C(C=C=O)C(=C=O)C(C)=N
barrier: 28.6 ± 0.8 kcal/mol
reaction energy: -38.8 ± 0.8 kcal/mol

reactant: C=C=CC(=O)OC#CC(C)=N
product: C#COC(=O)C=C=C.CC#N
barrier: 90.3 ± 0.8 kcal/mol
reaction energy: 8.8 ± 0.8 kcal/mol

reactant: [SiH3]C1=CCCC1
product: [H][H].[SiH3]C1=CCC=C1
barrier: 64.5 ± 0.4 kcal/mol
reaction energy: 31.2 ± 0.4 kcal/mol

reactant: [SiH3]C1=CCCC1
product: [SiH3]C1C=CCC1
barrier: 78.8 ± 2.0 kcal/mol
reaction energy: 2.7 ± 0.4 kcal/mol

reactant: [SiH3]C1=CCCC1
product: C=CCC(=C)[SiH3]
barrier: 86.7 ± 0.4 kcal/mol
reaction energy: 20.2 ± 0.4 kcal/mol

reactant: COCC1=CCCC1CCO
product: C=O.COCC1=CCCC1C
barrier: 92.5 ± 0.5 kcal/mol
reaction energy: 18.6 ± 0.4 kcal/mol

reactant: C/C(=C\O)NO.NC(=C=S)CCl
product: C[C@](C=O)(NO)[C@](N)(C=S)CCl
barrier: 21.1 ± 0.8 kcal/mol
reaction energy: -35.9 ± 0.8 kcal/mol

reactant: C/C(=C\O)NO.NC(=C=S)CCl
product: C/C(C=O)=[NH+]/O.N/C(=C/[S-])CCl
barrier: 22.6 ± 2.2 kcal/mol
reaction energy: -17.0 ± 0.8 kcal/mol

reactant: C/C(=C\O)NO.NC(=C=S)CCl
product: C/C(=N/O)[C@H](O)C(=S)[C@H](N)CCl
barrier: 29.3 ± 0.9 kcal/mol
reaction energy: -45.7 ± 0.8 kcal/mol

reactant: COC(=O)/C=C/C(=O)O.[CH2-][S+](C)C
product: CO/C([O-])=C/C(C[S+](C)C)C(=O)O
barrier: 11.7 ± 1.0 kcal/mol
reaction energy: -20.8 ± 0.9 kcal/mol